Calculated barriers (gas phase, no zero-point energy; relative to separate molecules; closed-shell steps only)

{
  "reactant": "B[C@@H]1CO[C@H]1F.C=CC1=CB1",
  "reactions_kcal_mol": [
    {
      "product": "C=CC1=CB[O+]2C[C@@H]([BH2-]1)[C@@H]2F",
      "barrier": 1.6,
      "error": 0.8
    }
  ]
}

* * *

{
  "reactant": "N#CC1C=C1S.OCC(Cl)CS",
  "reactions_kcal_mol": [
    {
      "product": "N#C[C@@H]1C[C@@]1(S)SC[C@@H](Cl)CO",
      "barrier": 35.6,
      "error": 2.3,
      "type": "addition"
    },
    {
      "product": "N#C[C@@H]1C[C@@]1(S)OC[C@H](Cl)CS",
      "barrier": 45.2,
      "error": 0.8,
      "type": "addition"
    },
    {
      "product": "N#C[C@@H]1C[C@]1(S)OC[C@H](Cl)CS",
      "barrier": 49.8,
      "error": 0.8,
      "type": "addition"
    }
  ]
}

* * *

{
  "reactant": "C/C(CN)=N\\C(F)S",
  "reactions_kcal_mol": [
    {
      "product": "C/C(CN)=[NH+]\\C(F)[S-]",
      "barrier": 31.6,
      "error": 0.6,
      "type": "[1,3] hydrogen shift"
    },
    {
      "product": "C/C(CN)=N\\C=S.F",
      "barrier": 35.6,
      "error": 0.6,
      "type": "loss of hydrogen fluoride"
    },
    {
      "product": "CC(S)(CN)/N=C\\F",
      "barrier": 49.2,
      "error": 0.6,
      "type": "[1,3] shift of a group"
    },
    {
      "product": "C=C(CN)/N=C\\F.S",
      "barrier": 49.7,
      "error": 0.6,
      "type": "loss of hydrogen sulfide"
    },
    {
      "product": "CC(=C/N)/N=C/S.F",
      "barrier": 57.3,
      "error": 0.6,
      "type": "loss of hydrogen fluoride"
    }
  ]
}

* * *

{
  "reactant": "CC=C=C(/C=N/CC)OC",
  "reactions_kcal_mol": [
    {
      "product": "C/C=N/C1C(CC)=C1OC",
      "barrier": 58.5,
      "error": 0.7
    },
    {
      "product": "C=C/C=C(\\C=N\\CC)OC",
      "barrier": 66.5,
      "error": 0.7,
      "type": "[1,3] hydrogen shift"
    },
    {
      "product": "C/C=C(/C)C(=O)/C=N/CC",
      "barrier": 71.7,
      "error": 2.1,
      "type": "[1,3] shift of a group"
    }
  ]
}